Easiest reactions found, calculated (gas phase, no zero-point energy; products apart; closed-shell steps only; machine-learned potential)

C=C(C)C(CCC)C(N)=O
→ C=C(C)C(CCC)C(=N)O: ΔE = 11.9 ± 0.7 kcal/mol   activation energy 47.1 ± 0.7 kcal/mol  ([1,3] hydrogen shift)
→ CCCC=C(C)C.N=C=O: ΔE = 15.8 ± 0.7 kcal/mol   activation energy 55.2 ± 0.7 kcal/mol  (loss of isocyanic acid)
→ C=C1C[C@@](N)(O)[C@@H]1CCC: ΔE = 30.2 ± 0.7 kcal/mol   activation energy 69.4 ± 0.8 kcal/mol
→ C=C(C)C(=C=O)CCC.N: ΔE = 33.9 ± 0.7 kcal/mol   activation energy 78.7 ± 0.7 kcal/mol  (loss of ammonia)
→ C#CC.CCC/C=C(/N)O: ΔE = 60.5 ± 0.7 kcal/mol   activation energy 81.6 ± 0.7 kcal/mol
→ CCC[C@@H]1C(C)=C[C@]1(N)O: ΔE = 30.9 ± 0.7 kcal/mol   activation energy 83.2 ± 0.7 kcal/mol
→ C=C(C)CCCC.N=C=O: ΔE = 16.9 ± 0.7 kcal/mol   activation energy 86.9 ± 0.7 kcal/mol  (loss of isocyanic acid)
→ CCC[C@@H]1C(=O)NC[C@@H]1C: ΔE = -11.0 ± 0.7 kcal/mol   activation energy 87.0 ± 0.7 kcal/mol
→ CC1(C)CCCC1C(N)=O: ΔE = -15.7 ± 0.7 kcal/mol   activation energy 93.3 ± 0.7 kcal/mol

* * *

COC(C)(F)/C(C)=N\O
→ CO/C(C)=C(\C)N=O.F: ΔE = 25.6 ± 0.6 kcal/mol   activation energy 34.7 ± 0.6 kcal/mol  (loss of hydrogen fluoride)
→ C/C(F)=C(/C)N=O.CO: ΔE = 32.3 ± 0.6 kcal/mol   activation energy 52.5 ± 0.6 kcal/mol  (loss of methanol)
→ C=C(OC)/C(C)=N\O.F: ΔE = 18.0 ± 0.6 kcal/mol   activation energy 54.8 ± 0.6 kcal/mol  (loss of hydrogen fluoride)
→ C/C(F)=C(\C)NO.C=O: ΔE = 30.1 ± 0.7 kcal/mol   activation energy 70.3 ± 0.7 kcal/mol  (loss of formaldehyde)
→ C=C(F)/C(C)=N\O.CO: ΔE = 25.0 ± 0.6 kcal/mol   activation energy 76.4 ± 0.6 kcal/mol  (loss of methanol)
→ C.CO/C(F)=C(/C)N=O: ΔE = 36.8 ± 0.6 kcal/mol   activation energy 77.5 ± 0.7 kcal/mol  (loss of methane)

* * *

CC(C)(N)OC(Cl)=C=C=S
→ C.CC(=N)OC(Cl)=C=C=S: ΔE = 21.6 ± 0.7 kcal/mol   activation energy 103.2 ± 2.1 kcal/mol  (loss of methane)

* * *

C[SiH](C)OC#CO
→ C[SiH](C)C(O)=C=O: ΔE = -11.2 ± 0.5 kcal/mol   activation energy 36.6 ± 0.5 kcal/mol  ([1,3] shift of a group)
→ C[SiH](C)OC=C=O: ΔE = -29.1 ± 0.5 kcal/mol   activation energy 59.1 ± 0.5 kcal/mol
→ C=[SiH]C.O=C=CO: ΔE = 51.2 ± 0.5 kcal/mol   activation energy 59.5 ± 0.5 kcal/mol

* * *

CNCC(P)B(O)P
→ C[NH+](P)C/C=[B-](/O)P: ΔE = 42.7 ± 0.6 kcal/mol   activation energy 47.3 ± 0.6 kcal/mol  ([1,3] shift of a group)
→ CNCC=P.OBP: ΔE = 37.7 ± 0.6 kcal/mol   activation energy 48.5 ± 0.6 kcal/mol
→ CN1CC(P)B(O)[PH3]1: ΔE = 37.8 ± 0.6 kcal/mol   activation energy 71.9 ± 0.6 kcal/mol
→ CNC.OB(P)C=P: ΔE = 25.7 ± 0.6 kcal/mol   activation energy 105.1 ± 0.6 kcal/mol  (loss of dimethylamine)

* * *

COC(=N)C(O)O
→ COC(=N)C=O.O: ΔE = 10.1 ± 0.5 kcal/mol   activation energy 45.8 ± 0.5 kcal/mol  (loss of water)
→ CNC(=O)C(O)O: ΔE = -20.0 ± 0.5 kcal/mol   activation energy 57.7 ± 0.5 kcal/mol  ([1,3] shift of a group)
→ CO.N#CC(O)O: ΔE = 18.1 ± 0.5 kcal/mol   activation energy 68.9 ± 0.5 kcal/mol  (loss of methanol)
→ COC1=NC1O.O: ΔE = 43.6 ± 0.5 kcal/mol   activation energy 71.2 ± 0.5 kcal/mol  (loss of water)
→ COC(=N)C(=O)O.[H][H]: ΔE = 11.0 ± 0.5 kcal/mol   activation energy 83.0 ± 0.5 kcal/mol  (loss of hydrogen)

* * *

C=C=C/C=C1/CC(C)CN1C
→ C=C/C=C/[C-]1CC(C)C[N+]1=C: ΔE = 3.9 ± 0.8 kcal/mol   activation energy 64.0 ± 0.8 kcal/mol  ([1,6] hydrogen shift)
→ C=C=CCC1=[N+](C)[CH-]C(C)C1: ΔE = 33.3 ± 0.8 kcal/mol   activation energy 84.3 ± 0.8 kcal/mol  ([1,4] hydrogen shift)
→ C=C=C/C=C/CC(C)CN=C: ΔE = 15.0 ± 0.8 kcal/mol   activation energy 95.3 ± 2.1 kcal/mol

* * *

C/C=C(\S)C(=S)C(C)C#N
→ C/C=C1\SC(=N)C(C)C1=S: ΔE = -11.0 ± 0.7 kcal/mol   activation energy 51.8 ± 0.7 kcal/mol
→ CC=C=NC(C)C(S)=C=S: ΔE = 34.4 ± 0.7 kcal/mol   activation energy 57.2 ± 0.7 kcal/mol  ([3,3] sigmatropic shift)
→ C/C=C1\SN[C]C(C)C1=S: ΔE = 40.3 ± 0.7 kcal/mol   activation energy 59.7 ± 0.7 kcal/mol
→ CCC(=S)C(=S)C(C)C#N: ΔE = -0.2 ± 0.7 kcal/mol   activation energy 62.5 ± 2.1 kcal/mol  ([1,3] hydrogen shift)